Loss of carbon monoxide, calculated barrier (gas phase, electronic energies; closed-shell steps only; from a machine-learned potential)

barrier in kcal/mol
O=C(Br)C(=O)CO | O=C(Br)CO.[C-]#[O+] | 28.6 ± 0.5
CP(CO)C(=O)F | CP(F)CO.[C-]#[O+] | 40.4 ± 0.5
C=C(CCl)C(=O)C(=O)Cl | O=C=C(CCl)CCl.[C-]#[O+] | 42.6 ± 0.6
BN(NC)C(=S)C=O | BN([C]S)NC.[C-]#[O+] | 55.3 ± 0.6
C/C=C\C(=O)C=O | C/C=C\[C]O.[C-]#[O+] | 64.0 ± 0.3
CCC(F)OC=O | CCC(O)F.[C-]#[O+] | 65.7 ± 0.5
C=C(Cl)C(F)C(=O)OC | COC/C(Cl)=C\F.[C-]#[O+] | 78.2 ± 0.6
O=C=C1CCC1F | F[C@H]1[C@@H]2C[C@H]12.[C-]#[O+] | 80.5 ± 0.5
O=C=C1CCC1F | F[C@@H]1[C@@H]2C[C@H]12.[C-]#[O+] | 82.9 ± 0.6
C=CCO/C=C/C(=O)OC | C=CCO/C=C/OC.[C-]#[O+] | 103.7 ± 0.5